Substituent effects on [R]C(O)(CCN)OC, computed (gas phase, electronic energies; products apart; closed-shell steps only; lowest routes found; ±3 kJ/mol)

R = aminomethyl: COC(O)(CN)CCN → CCN.COC(=O)CN

barrier, reaction energy (kJ/mol)
R = acetyl, 370, 21
R = difluoromethyl, 357, 19
R = H, 359, 5
R = allyl, 347, -6
R = trifluoromethoxy, 379, 25
R = aminomethyl, 346, 2